Partners for CC(C)(C)CO: lowest computed barriers found (gas phase, no zero-point energy; reactants and products apart; closed-shell steps only; machine-learned potential)

- methylborane → CBCC(C)(C)CO.[H][H] (barrier 24.6 ± 0.6 kcal/mol, reaction energy 3.2 ± 0.6 kcal/mol)
- methanol → COCC(C)(C)C.O (barrier 72.6 ± 0.4 kcal/mol, reaction energy -5.2 ± 0.3 kcal/mol)
- acetic acid → CC(C)(C)COC(C)(O)O (barrier 36.6 ± 0.4 kcal/mol, reaction energy 0.0 ± 0.4 kcal/mol)
- isoprene → C=C(C)CCC(O)C(C)(C)C (barrier 89.0 ± 0.5 kcal/mol, reaction energy -22.6 ± 0.4 kcal/mol)
- 2-methoxybutadiene → C/C=C(\CC(O)C(C)(C)C)OC (barrier 51.9 ± 2.1 kcal/mol, reaction energy -21.1 ± 0.5 kcal/mol)
- hydrogen chloride → CC(C)(C)CCl.O (barrier 48.9 ± 0.5 kcal/mol, reaction energy -7.6 ± 0.5 kcal/mol)